Computed reactions, easiest found (gas phase, no zero-point energy; ±3 kJ/mol)

Reactant: OC(C#CCl)=C1CCC1
Product: OC(=C=CCl)C1=CCC1
Reaction energy: -16 kJ/mol
Barrier: 177 kJ/mol

Reactant: OC(C#CCl)=C1CCC1
Product: OC(=C=CCl)[C@@]12C[C@@H]1C2
Reaction energy: 50 kJ/mol
Barrier: 323 kJ/mol

Reactant: OC(C#CCl)=C1CCC1
Product: Cl/C=C1/OC1=C1CCC1
Reaction energy: 62 kJ/mol
Barrier: 328 kJ/mol